Computed reactions, easiest found (electronic energies, gas phase; reactants and products apart)

CC(=O)CC(=O)Cl.c1ccncc1
* C[C@@]1(CC(=O)Cl)O[C@@H]2C=C[C@H]1C=N2, activation energy 156 ± 4 kJ/mol, ΔE = 63 ± 4 kJ/mol
* C[C@@]1(CC(=O)Cl)O[C@@H]2C=C[C@H]1N=C2, activation energy 166 ± 4 kJ/mol, ΔE = 75 ± 4 kJ/mol
* CC(=O)C[C@@]1(Cl)O[C@H]2C=C[C@@H]1C=N2, activation energy 166 ± 4 kJ/mol, ΔE = 80 ± 4 kJ/mol
* CC1(CC(=O)Cl)OC2C=CN1C=C2, activation energy 214 ± 4 kJ/mol, ΔE = 144 ± 4 kJ/mol
* C/C(=C\C(=O)Cl)OC1C=CN=CC1, activation energy 216 ± 4 kJ/mol, ΔE = 102 ± 4 kJ/mol
* CC(=O)/C=C(/Cl)OC1CC=CC=N1, activation energy 231 ± 4 kJ/mol, ΔE = 118 ± 4 kJ/mol
* C=C(CC(=O)Cl)OC1C=CC=NC1, activation energy 251 ± 4 kJ/mol, ΔE = 119 ± 4 kJ/mol

C=C(CCNC)OP
* CNCC/C(C)=[O+]/[PH-], activation energy 173 ± 2 kJ/mol, ΔE = 106 ± 2 kJ/mol
* C=C(C)OP.C=NC, activation energy 207 ± 2 kJ/mol, ΔE = 81 ± 2 kJ/mol
* OP.[CH]NCCC=C, activation energy 331 ± 3 kJ/mol, ΔE = 216 ± 2 kJ/mol

CSC1=CNC1
* C=C(C=N)SC, activation energy 120 ± 2 kJ/mol, ΔE = -79 ± 2 kJ/mol

Br.CC#CCC(=O)Cl
* CC#CCC(O)(Cl)Br, activation energy 127 ± 2 kJ/mol, ΔE = -6 ± 3 kJ/mol
* C/C(Br)=C\CC(=O)Cl, activation energy 160 ± 2 kJ/mol, ΔE = -128 ± 2 kJ/mol
* C/C=C(/Br)CC(=O)Cl, activation energy 166 ± 2 kJ/mol, ΔE = -123 ± 3 kJ/mol
* C/C(Br)=C/CC(=O)Cl, activation energy 192 ± 2 kJ/mol, ΔE = -135 ± 3 kJ/mol